Calculated reaction energies (electronic energies, gas phase; reactants and products apart; closed-shell steps only)

FC([O:3][CH2:2][NH2:1])=[O:4] → FC(=[O:3])[OH:4].[NH:1]=[CH2:2] (fragmentation): broken N1–H5, C2–O3; formed O4–H5; ΔE = 88 ± 2 kJ/mol

O=[C:4]([O:3][CH2:2][NH2:1])[F:5] → O=[C:4]=[O:3].[FH:5].[NH:1]=[CH2:2] (fragmentation): broken N1–H6, C2–O3, C4–F5; formed F5–H6; ΔE = 43 ± 2 kJ/mol

F[C:2](OC[NH2:1])=[O:3] → F[C:2]1([OH:3])OC[NH:1]1 (rearrangement): broken N1–H4; formed N1–C2, O3–H4; ΔE = 110 ± 2 kJ/mol


COC(C)[CH:1]1[CH2:2][S:3][CH2:4]1 → COC(C)[CH:1]=[CH2:4].[CH2:2]=[S:3] (retro-[2+2] cycloaddition): broken C1–C2, S3–C4; ΔE = 126 ± 2 kJ/mol

C[O:1][CH:2](C1CSC1)[CH3:3] → C1SCC1[CH:2]=[CH2:3].C[OH:1] (loss of methanol): broken O1–C2, C3–H4; formed O1–H4; ΔE = 82 ± 2 kJ/mol

CC(O[CH3:1])C1C[S:3][CH2:2]1 → C[C@@H]1O[CH2:1][CH2:2][C@H]1C[SH:3] (rearrangement): broken C1–H4, C2–S3; formed C1–C2, S3–H4; ΔE = -74 ± 2 kJ/mol


N/C=[C:3](\[CH2:2]C#[N:1])[OH:4] → C(=[NH:1])=[CH2:2].NC=[C:3]=[O:4] (fragmentation): broken C2–C3, O4–H5; formed N1–H5; ΔE = 195 ± 2 kJ/mol

N#CC/C([OH:1])=[CH:2]\N → N#CCC(=[O:1])[CH2:2]N ([1,3] hydrogen shift): broken O1–H3; formed C2–H3; ΔE = -41 ± 2 kJ/mol

O/C(=C/[NH2:3])C[C:2]#[N:1] → OC1=C[NH:3][C:2](=[NH:1])C1 (rearrangement): broken N3–H4; formed N1–H4, C2–N3; ΔE = -16 ± 2 kJ/mol

N#C[CH2:1]/[C:2](=C\N)[OH:3] → N#C[CH:1]=[C:2]=CN.[OH2:3] (loss of water): broken C1–H4, C2–O3; formed O3–H4; ΔE = 108 ± 2 kJ/mol

N#C[CH2:1]/[C:2](=C\N)[OH:3] → N#C[CH3:1].NC=[C:2]=[O:3] (fragmentation): broken C1–C2, O3–H4; formed C1–H4; ΔE = 79 ± 2 kJ/mol


C1=[N:2]/C(=C\[OH:1])CC1 → C1=[NH+:2]/C(=C\[O-:1])CC1 ([1,4] hydrogen shift): broken O1–H3; formed N2–H3; ΔE = 75 ± 2 kJ/mol

O/[CH:1]=C1/C[CH2:2]C=N1 → O[CH2:1]C1=NC=[CH:2]C1 ([1,5] hydrogen shift): broken C2–H3; formed C1–H3; ΔE = 11 ± 2 kJ/mol

O/C=C1/C[CH2:1][CH:2]=N1 → O/C=C(/C[CH3:1])[N+]#[C-:2] (rearrangement): broken C1–C2, C2–H3; formed C1–H3; ΔE = 76 ± 2 kJ/mol


C/C(NC[SiH3:2])=[CH:1]/Br → C/C(=[NH+]\C[SiH2-:2])[CH2:1]Br ([1,5] hydrogen shift): broken Si2–H3; formed C1–H3; ΔE = 157 ± 2 kJ/mol

C/C(=[CH:1]/Br)[NH:2][CH2:3][SiH3:4] → CC([CH2:1]Br)=[NH:2].[CH2:3]=[SiH2:4] (fragmentation): broken N2–C3, Si4–H5; formed C1–H5; ΔE = 130 ± 2 kJ/mol

C/C(NC[SiH3:3])=[CH:1]/[Br:2] → CC(NC[SiH2:3][Br:2])=[CH2:1] (rearrangement): broken C1–Br2, Si3–H4; formed C1–H4, Br2–Si3; ΔE = -156 ± 2 kJ/mol

C/C(=C/Br)[NH:1][CH2:2][SiH3:3] → C/C(=C/Br)[NH:1][SiH2:3][CH3:2] (rearrangement): broken N1–C2, Si3–H4; formed N1–Si3, C2–H4; ΔE = -145 ± 2 kJ/mol

C/C(=C/Br)[NH:1]C[SiH3:2] → C/C(=C/Br)[N:1]1C[SiH2:2]1.[H:3][H:4] (loss of hydrogen): broken N1–H3, Si2–H4; formed N1–Si2, H3–H4; ΔE = 139 ± 2 kJ/mol


CC(OC=N)[SH:3].ON1CC[C:1]2=[CH:2]SN12 → C[C@H](OC=N)[S:3][C@:1]12CCN(O)N1S[CH2:2]2 (addition): broken S3–H4; formed C1–S3, C2–H4; ΔE = -131 ± 4 kJ/mol


C/C(C#[CH:1])=C(\C)[CH2:2][Cl:3] → CC(=C=[CH:1][Cl:3])C(C)=[CH2:2] ([1,5] shift of a group): broken C2–Cl3; formed C1–Cl3; ΔE = -1 ± 2 kJ/mol


C[S:1][C:2](=O)OCC(CN)=[NH:3] → C[SH:1].NCC1=[N:3][C:2](=O)OC1 (loss of methanethiol): broken S1–C2, N3–H4; formed S1–H4, C2–N3; ΔE = 28 ± 3 kJ/mol

CSC(=O)OC[C:1](C[NH2:3])=[NH:2] → CSC(=O)OC[C:1]1([NH2:2])C[NH:3]1 (rearrangement): broken N3–H4; formed C1–N3, N2–H4; ΔE = 55 ± 3 kJ/mol

CS[C:1](OCC(CN)=[NH:3])=[O:2] → CS[C:1]1([OH:2])OCC(CN)=[N:3]1 (rearrangement): broken N3–H4; formed C1–N3, O2–H4; ΔE = 33 ± 3 kJ/mol

CS[C:1](=O)[O:2]CC(CN)=[NH:3] → CS[C:1](=O)/[N:3]=C(/CN)C[OH:2] (rearrangement): broken C1–O2, N3–H4; formed C1–N3, O2–H4; ΔE = 14 ± 3 kJ/mol

CSC(=O)O[CH2:1][C:2](CN)=[NH:3] → CSC(=O)O[CH3:1].NC[C:2]#[N:3] (fragmentation): broken C1–C2, N3–H4; formed C1–H4; ΔE = 33 ± 3 kJ/mol


C1=C[C@@H:3]2C[SiH2:2][C@H:1]1[S:4]2 → C1=[CH:1][S:4][SiH2:2]C[CH:3]=C1 (rearrangement): broken C1–Si2, C3–S4; formed Si2–S4; ΔE = -32 ± 2 kJ/mol

C1=[CH:1][C@@H:4]2[CH2:3][SiH2][C@H:2]1[S:5]2 → C1=[CH:2][SiH2][CH2:3][CH:1]1[CH:4]=[S:5] (rearrangement): broken C2–S5, C3–C4; formed C1–C3; ΔE = 47 ± 2 kJ/mol

C1=[CH:1][C@@H]2S[C@H:4]1[CH2:3][SiH2:2]2 → C1=[CH:4]SC([SiH:2]=[CH2:3])[CH2:1]1 (rearrangement): broken Si2–H5, C3–C4; formed C1–H5; ΔE = 124 ± 2 kJ/mol


C/C(C#[CH:1])=C1\C(C)O[CH2:2]1 → CC(=C=[CH2:1])C1=[CH:2]OC1C ([1,5] hydrogen shift): broken C2–H3; formed C1–H3; ΔE = -6 ± 2 kJ/mol

C#C/C(C)=C1\C[O:1][CH:2]1[CH3:3] → C#C/C(C)=C(\C[OH:1])[CH:2]=[CH2:3] (rearrangement): broken O1–C2, C3–H4; formed O1–H4; ΔE = -39 ± 2 kJ/mol

C/C(C#[CH:1])=[C:2]1/COC1[CH3:3] → CC(=C=[CH2:1])[C@:2]12CO[C@H]1[CH2:3]2 (rearrangement): broken C3–H4; formed C1–H4, C2–C3; ΔE = 59 ± 2 kJ/mol


C[C:1]1(NCP)C=[C:2]1S → C/[C:1](=C/[C:2]S)NCP (ring opening): broken C1–C2; ΔE = -15 ± 2 kJ/mol

CC1([NH:1]CP)C=C1[SH:2] → CC1([NH2+:1]CP)C=C1[S-:2] ([1,4] hydrogen shift): broken S2–H3; formed N1–H3; ΔE = 50 ± 2 kJ/mol

CC1(N[CH2:1][PH2:2])[CH:3]=[C:4]1S → CC12N[CH:1]=[PH2:2][C:4]1(S)[CH2:3]2 (rearrangement): broken C1–H5; formed P2–C4, C3–H5; ΔE = 30 ± 2 kJ/mol

C[C:1]1(NCP)C=[C:2]1[SH:3] → C/[C:1](=C\[CH:2]=[S:3])NCP (rearrangement): broken C1–C2, S3–H4; formed C2–H4; ΔE = -164 ± 2 kJ/mol

C[C:1]1(NCP)C=[C:2]1[SH:3] → C[CH:1](C=[C:2]=[S:3])NCP (rearrangement): broken C1–C2, S3–H4; formed C1–H4; ΔE = -104 ± 2 kJ/mol


N(=C1/[CH2:2][O:3]1)/[NH2:1] → N1=C([O-:3])[CH2:2][NH2+:1]1 ([1,4] shift of a group): broken C2–O3; formed N1–C2; ΔE = -60 ± 2 kJ/mol

N/N=[C:1]1\[CH2:2][O:3]1 → N[N+]#[C-:1].[CH2:2]=[O:3] (retro-[2+1] cycloaddition): broken C1–C2, C1–O3; ΔE = 38 ± 2 kJ/mol